Loss of hydrogen bromide, calculated (gas phase, no zero-point energy; products apart, ions in contact; closed-shell steps only; machine-learned potential)

(barrier, reaction energy; kcal/mol)
CSC(Br)(C#N)CCS>>Br.CS/C(C#N)=C/CS  42.6 ± 2.1  13.3 ± 0.7
C=C(Br)C(O)OC>>Br.C#CC(O)OC  71.2 ± 0.5  35.5 ± 0.5
O/C=N/C(O)Br>>Br.O=C/N=C/O  22.3 ± 0.4  6.7 ± 0.5
C[C@@H](Br)[C@](C)(O)ON>>Br.CC(=O)C(C)ON  46.8 ± 0.6  14.9 ± 0.6
CC(C)(C)[N+]#CBr>>Br.C[C+](C)CC#N  90.8 ± 0.5  29.3 ± 0.5
C[C@@H]1C=CC[C@@](Cl)(Br)O1>>Br.CC1C=CC=C(Cl)O1  30.1 ± 0.7  15.9 ± 0.7